Isomers by computed energy, kcal/mol (gas phase, no zero-point energy; best shapes found; from a machine-learned potential)

CC(=[NH2+])Cl < [NH2+]=CCCl < [NH3+]/C=C/Cl < ClC1C[NH2+]1
0.0, 5.9 ± 0.3, 18.7 ± 0.3, 26.8 ± 0.3

C=C1/C(=C\C)NC1C < C=C(C#CC)C(C)N < CC#C[C@]1(C)C[C@@H]1N < CC1=C=C(C)C(C)N1
0.0, 2.6 ± 0.6, 12.1 ± 0.6, 17.5 ± 0.6

C=C1CN(O)C(=C(C)C)S1 < C=CCN(O)C(=S)C(=C)C < C=CCS/C(=N/O)C(=C)C < C=CC/[N+]([O-])=C1\SC1(C)C < CC1=C2SCC(C1)CN2O
0.0, 4.5 ± 0.7, 7.3 ± 0.7, 25.9 ± 0.7, 35.8 ± 0.7

CC(=[NH2+])c1cccs1 < CC(=N)C1C=CC=[S+]1 < CC(=N)c1ccc[sH+]1 < C=C=CC(=S)C(C)=[NH2+]
0.0, 39.5 ± 0.6, 47.9 ± 0.6, 56.8 ± 0.6